Computed reactions and their energies (gas phase, no zero-point energy; relative to separate molecules; products apart, ions in contact; closed-shell steps only)

reactant: CC[C@@:1]12C[C@@H:2]([NH:3]1)[O:4][C@H:5](O)[O:6]2
product: CC[C:1](C[CH:2]=[O:4])=[NH:3].O[CH:5]=[O:6]
bonds: broken C1-O6, C2-N3, O4-C5
reaction energy: -9.6 ± 0.7 kcal/mol

reactant: CC[C@@]12C[C@@H](N1)O[C@H:1]([OH:2])[O:3]2
product: CC[C@@]1([OH:3])C[C@H](O[CH:1]=[O:2])N1
bonds: broken C1-O3, O2-H4; formed O3-H4
reaction energy: -14.0 ± 0.7 kcal/mol

reactant: CC[C@@]12C[C@@H](N1)[O:1][C@H:2]([OH:3])O2
product: CC[C@@]1(O[CH:2]=[O:3])C[C@H]([OH:1])N1
bonds: broken O1-C2, O3-H4; formed O1-H4
reaction energy: -10.0 ± 0.7 kcal/mol

reactant: CC[C@@]12O[C@@H](O)O[C@@H]([CH2:1]1)[NH:2]2
product: CC[C@@]12O[C@@H](O)O[C@@H]([CH-:1]1)[NH2+:2]2
bonds: broken C1-H3; formed N2-H3
reaction energy: 56.1 ± 0.8 kcal/mol

reactant: C[N:1]([O:2]C#[C:3]CN)[S:4]O
product: C[N+:1]#[S:4](/O)=[C:3](\[C][O-:2])CN
bonds: broken N1-O2; formed C3-S4
reaction energy: -47.2 ± 0.6 kcal/mol

reactant: C[N:1](SO)[O:2]C#CCN
product: C/[N:1]=[S+]/O.NCC#C[O-:2]
bonds: broken N1-O2
reaction energy: -0.9 ± 2.1 kcal/mol

reactant: CC1(F)C[CH2:1]1.N=CC(C=[CH2:2])=[CH2:3]
product: C[C@]1(F)C[C@H:1]1[CH2:2]/C=C(/C=N)[CH3:3]
bonds: broken C1-H4; formed C1-C2, H4-C3
reaction energy: -26.9 ± 0.8 kcal/mol

reactant: C=C(C=N)[CH:3]=[CH2:2].CC1(F)C[CH2:1]1
product: C=C(C=N)[C@H:3]([C@@H:1]1C[C@]1(C)F)[CH3:2]
bonds: broken C1-H4; formed C1-C3, H4-C2
reaction energy: -25.0 ± 0.8 kcal/mol

reactant: CCC1=C(C)[CH:1]([OH:2])[S:3]CO1
product: CC/C(OC[SH:3])=C(\C)[CH:1]=[O:2]
bonds: broken C1-S3, O2-H4; formed S3-H4
reaction energy: 12.2 ± 0.7 kcal/mol

reactant: CC[C:1]1=C(C)[CH:2](O)[S:3][CH2:4]O1
product: CC[CH:1](O[CH:4]=[S:3])/C(C)=[CH:2]/O
bonds: broken C2-S3, C4-H5; formed C1-H5
reaction energy: 6.4 ± 0.7 kcal/mol

reactant: CCC1=[C:1](C)C(O)S[CH2:2][O:3]1
product: CCC([C@:1]1(C)[C@@H](O)S[CH2:2]1)=[O:3]
bonds: broken C2-O3; formed C1-C2
reaction energy: -3.3 ± 0.7 kcal/mol

reactant: CC1=[C:2]([CH2:1]C)[O:3]CSC1O
product: CC(C(O)SC[OH:3])=[C:2]=[CH:1]C
bonds: broken C1-H4, C2-O3; formed O3-H4
reaction energy: 24.9 ± 0.7 kcal/mol

reactant: CPC1=C([CH3:1])CC[S:2][N:3]1C
product: CP/C(C(CC[SH:2])=[CH2:1])=[N:3]\C
bonds: broken C1-H4, S2-N3; formed S2-H4
reaction energy: 6.6 ± 0.7 kcal/mol

reactant: CPC1=C(C)[CH2:1]C[S:2][N:3]1C
product: CPC(/C(C)=[CH:1]\C[SH:2])=[N:3]\C
bonds: broken C1-H4, S2-N3; formed S2-H4
reaction energy: 5.8 ± 0.7 kcal/mol

reactant: CPC1=C(C)[CH2:1][CH2:2][S:3]N1C
product: CP/C(=C(\C)[CH:1]=[CH2:2])N(C)[SH:3]
bonds: broken C1-H4, C2-S3; formed S3-H4
reaction energy: 21.8 ± 0.7 kcal/mol

reactant: CN1SCCC([CH3:3])=C1[PH:2][CH3:1]
product: CN1SCCC(=[CH2:3])C1=[PH:2].[CH4:1]
bonds: broken C1-P2, C3-H4; formed C1-H4
reaction energy: 20.6 ± 0.7 kcal/mol

reactant: C1NN1C[N:2]=[S:1].C[SiH](O)[CH2:3][OH:4]
product: C1NN1C[NH:2][SH:1].C[SiH](O)[CH:3]=[O:4]
bonds: broken C3-H5, O4-H6; formed S1-H5, N2-H6
reaction energy: -19.4 ± 2.1 kcal/mol

reactant: O=C[C@@H]1[C@H:1]2[O:2][O:3][C@@H:4]12
product: O=CC([CH:1]=[O:2])[CH:4]=[O:3]
bonds: broken C1-C4, O2-O3
reaction energy: -93.7 ± 0.3 kcal/mol

reactant: O=C[C@H:1]1[C@@H:2]2O[O:3][C@H:4]12
product: O=C/[CH:1]=[CH:4]/[CH:2]=[O+]\[O-:3]
bonds: broken C1-C2, O3-C4
reaction energy: -4.7 ± 0.3 kcal/mol

reactant: C1C[C:2](=[O:1])C1.CO[CH:3]=C(O)[OH:4]
product: CO[CH:3](C(O)=[O:4])[C:2]1([OH:1])CCC1
bonds: broken O4-H5; formed O1-H5, C2-C3
reaction energy: -38.3 ± 0.4 kcal/mol

reactant: COC=C(O)[OH:3].O=[C:1]1CC[CH2:2]1
product: CO/C=C(\O)[O:3][C:1](=O)CC[CH3:2]
bonds: broken C1-C2, O3-H4; formed C1-O3, C2-H4
reaction energy: -32.5 ± 0.4 kcal/mol

reactant: C=C(/C(N)=N/C)[CH:1]([NH2:2])[OH:3]
product: C=C(/C(N)=N/C)[CH:1]=[O:3].[NH3:2]
bonds: broken C1-N2, O3-H4; formed N2-H4
reaction energy: 7.7 ± 0.6 kcal/mol

reactant: C=C(/C(N)=N/C)[CH:1]([NH2:2])[OH:3]
product: C=C(/C(N)=N/C)[CH:1]=[NH:2].[OH2:3]
bonds: broken C1-O3, N2-H4; formed O3-H4
reaction energy: 9.9 ± 0.6 kcal/mol

reactant: C/[N:4]=C(/[C:2](=[CH2:1])[CH:5]([NH2:6])[OH:7])[NH2:3]
product: C[NH:4]C([C:2]([CH3:1])([CH:5]=[O:7])[NH2:6])=[NH:3]
bonds: broken N3-H8, C5-N6, O7-H9; formed C1-H8, C2-N6, N4-H9
reaction energy: -6.8 ± 0.6 kcal/mol

reactant: C/[N:4]=C(/[C:2](C(N)O)=[CH2:1])[NH2:3]
product: C[N:4]1C(=[NH:3])[C@:2]1([C@@H](N)O)[CH3:1]
bonds: broken N3-H5; formed C1-H5, C2-N4
reaction energy: 25.6 ± 0.6 kcal/mol

reactant: C/N=C(\N)[C:2](=[CH2:1])[CH:3](N)[OH:4]
product: C/N=C(\N)[CH:2]([CH3:1])[C:3](N)=[O:4]
bonds: broken C3-H5, O4-H6; formed C1-H6, C2-H5
reaction energy: -29.2 ± 0.6 kcal/mol

reactant: C=[C:1](/C(N)=N/C)[CH:2](N)[OH:3]
product: C=[CH:1]/C(N)=N/C.N[CH:2]=[O:3]
bonds: broken C1-C2, O3-H4; formed C1-H4
reaction energy: 2.4 ± 0.6 kcal/mol

reactant: BrCC1=[CH:1]C[CH2:2]1.ClC1C[C:4]1=[CH2:3]
product: Cl[C@H]1C[C@@:4]1([C@@H:1]1C[CH:2]=C1CBr)[CH3:3]
bonds: broken C2-H5; formed C1-C4, H5-C3
reaction energy: -39.4 ± 0.8 kcal/mol

reactant: BrCC1=[CH:1]C[CH2:2]1.ClC1C[C:4]1=[CH2:3]
product: Cl[C@H]1C[C@@H:4]1[CH2:3][C@H:1]1C[CH:2]=C1CBr
bonds: broken C2-H5; formed C1-C3, H5-C4
reaction energy: -37.5 ± 0.8 kcal/mol

reactant: BrC[C:1]1=C[CH2:2]C1.ClC1C[C:4]1=[CH2:3]
product: Cl[C@@H]1C[C@@H:4]1[CH2:3][C@@:1]1(CBr)C=[CH:2]C1
bonds: broken C2-H5; formed C1-C3, H5-C4
reaction energy: -36.4 ± 0.8 kcal/mol

reactant: BrC[C:1]1=C[CH2:2]C1.ClC1C[C:4]1=[CH2:3]
product: Cl[C@@H]1C[C@@:4]1([C@@:1]1(CBr)C=[CH:2]C1)[CH3:3]
bonds: broken C2-H5; formed C1-C4, H5-C3
reaction energy: -35.8 ± 0.8 kcal/mol

reactant: CO/C(=C(\C)C#[CH:1])[S:2][CH2:3]C
product: COC(C(C)=C=[CH:1][CH2:3]C)=[S:2]
bonds: broken S2-C3; formed C1-C3
reaction energy: -19.8 ± 0.7 kcal/mol

reactant: C#C/[C:1](C)=[C:2](/OC)[S:3][CH2:4]C
product: C#C[C@:1]1(C)[C@:2](OC)([CH2:4]C)[S:3]1
bonds: broken S3-C4; formed C1-S3, C2-C4
reaction energy: -3.9 ± 0.7 kcal/mol

reactant: C#C/[C:1](C)=C(\SCC)[O:2][CH3:3]
product: C#C[C:1](C)(C(SCC)=[O:2])[CH3:3]
bonds: broken O2-C3; formed C1-C3
reaction energy: -28.9 ± 0.7 kcal/mol

reactant: C/C(C(N)=[O:2])=C(\C)[NH2:1]
product: CC(/C(C)=C(/N)[OH:2])=[NH:1]
bonds: broken N1-H3; formed O2-H3
reaction energy: 11.4 ± 0.6 kcal/mol

reactant: C/C(=C(\C)[C:2](=O)[NH2:3])[NH2:1]
product: CC(C(C)=[C:2]=O)=[NH:1].[NH3:3]
bonds: broken N1-H4, C2-N3; formed N3-H4
reaction energy: 37.4 ± 0.6 kcal/mol

reactant: C/C(N)=C(\C)C([NH2:1])=[O:2]
product: C/C(N)=C(\C)C(=[NH:1])[OH:2]
bonds: broken N1-H3; formed O2-H3
reaction energy: 15.0 ± 0.6 kcal/mol

reactant: C/C([NH2:1])=[C:2](\C)C(=O)[NH2:3]
product: CC(=[NH:1])[CH:2](C)C(=O)[NH2:3]
bonds: broken N1-H4, N3-H5; formed C2-H5, N3-H4
reaction energy: 3.2 ± 0.6 kcal/mol